Isomers, calculated energies in kcal/mol (electronic energies, gas phase; best shapes found; from a machine-learned potential, ±0.8 kcal/mol)

| isomer | energy |
|---|---|
| C[C@@H]1[C@H](O)C(=O)N(C)[C@@]1(C)O | 0 |
| CCC(O)C(=O)N(C)C(C)=O | 4 |
| C/N=C(\O)[C@@H](O)[C@@H](C)C(C)=O | 19 |
| C=C(O)[C@H](C)[C@H](O)/C(O)=N/C | 29 |
| C[C@H](C=O)[C@](C)(O)N(C)[C]O | 57 |